Calculated reactions, lowest barriers found (gas phase, no zero-point energy; products apart)

reaction, barrier, reaction energy (kcal/mol)
NC1CCC(=O)CC1=S >> O=C1CC[C@@H]2N[C@]2(S)C1  48.2 ± 0.6  +13.2 ± 0.6
NC1CCC(=O)CC1=S >> O[C@@]12CC[C@@H](N1)C(=S)C2  61.2 ± 0.6  +4.7 ± 0.6
NC1CCC(=O)CC1=S >> N.O=C1CC=CC(=S)C1  73.1 ± 0.6  +11.8 ± 0.6
NC1CCC(=O)CC1=S >> CCC1NC(=O)CC1=S  81.9 ± 0.6  -10.6 ± 0.6
NC1CCC(=O)CC1=S >> CCC(=O)CC(=S)C=N  111.0 ± 0.6  +15.2 ± 0.6
O=C(/C=C/C1CC1)OCc1cccs1 >> C=C1SC=CC1OC(=O)/C=C/C1CC1  52.7 ± 1.0  +19.8 ± 1.0
O=C(/C=C/C1CC1)OCc1cccs1 >> O=C1OC=C2SC=C[C@@H]2[C@@H]1CC1CC1  64.9 ± 2.2  +7.1 ± 1.0